Calculated reactions (electronic energies, gas phase; from a machine-learned potential)

reactant: C[C@@H]1[C@@H](C)N1N
product: CC/C(C)=N/N
barrier: 51.4 ± 2.0 kcal/mol

reactant: C[C@@H]1[C@@H](C)N1N
product: C=CC(C)NN
barrier: 56.4 ± 0.4 kcal/mol

reactant: C[C@@H]1[C@@H](C)N1N
product: CC(C)/C=N/N
barrier: 62.1 ± 0.5 kcal/mol

---

reactant: C=CSC1=COOC(=O)O1
product: C=CSC(=O)C=O.O=C=O
barrier: 3.2 ± 0.7 kcal/mol

---

reactant: C=C=C(C=O)COC
product: C=CC(=C)C=O.C=O
barrier: 39.9 ± 0.3 kcal/mol

reactant: C=C=C(C=O)COC
product: C=C1OC=C1COC
barrier: 43.5 ± 0.3 kcal/mol

reactant: C=C=C(C=O)COC
product: C#C/C(=C\O)COC
barrier: 44.8 ± 0.4 kcal/mol

reactant: C=C=C(C=O)COC
product: C#CC(=C)C=O.CO
barrier: 55.0 ± 0.4 kcal/mol